Calculated reactions (electronic energies, gas phase; relative to separate molecules; closed-shell steps only; from a machine-learned potential)

C#CC/C=C\C=C.NN

| product | barrier (kJ/mol) |
|---|---|
| C#CCC(/C=C\C)NN | 151 ± 3 |

C=C/C=C/Cc1ccccc1.NN

| product | barrier (kJ/mol) |
|---|---|
| C=CCC(Cc1ccccc1)NN | 199 ± 4 |

C=C/C=C/Br.NN

| product | barrier (kJ/mol) |
|---|---|
| NNCC/C=C/Br | 191 ± 2 |
| C=CCC(Br)NN | 196 ± 2 |
| NNC/C=C/CBr | 244 ± 2 |

C=C/C=C/C(=C)C.NN

| product | barrier (kJ/mol) |
|---|---|
| C=C(C)C/C=C\CNN | 147 ± 3 |

C=C/C=C\c1ccco1.NN

| product | barrier (kJ/mol) |
|---|---|
| C=CC(Cc1ccco1)NN | 208 ± 3 |

C=C/C=C\CCO.NN

| product | barrier (kJ/mol) |
|---|---|
| C=CC(CCCO)NN | 226 ± 3 |

C=CC=C.NN

| product | barrier (kJ/mol) |
|---|---|
| C=CCCNN | 203 ± 2 |
| C=CC(C)NN | 218 ± 2 |
| C/C=C/CNN | 256 ± 2 |

C=C/C=C\CC(=O)O.NN

| product | barrier (kJ/mol) |
|---|---|
| C/C=C\C(CC(=O)O)NN | 140 ± 3 |
| NNC/C=C/CCC(=O)O | 259 ± 3 |